Computed reactions and their energies (electronic energies, gas phase; products apart)

reactant: CC1=C(O)ON1O
product: C/C(=N\O)C(=O)O
reaction energy: -326 ± 2 kJ/mol

reactant: CC1=C(O)ON1O
product: CC1=NOC1(O)O
reaction energy: -204 ± 2 kJ/mol

* * *

reactant: CC#CCCC=O
product: C=C=C(C)OC=C
reaction energy: 82 ± 1 kJ/mol

reactant: CC#CCCC=O
product: C=C=CC.C=C=O
reaction energy: 103 ± 1 kJ/mol

reactant: CC#CCCC=O
product: CC#CC/C=C/O
reaction energy: 38 ± 1 kJ/mol

reactant: CC#CCCC=O
product: CC1=C=CCCO1
reaction energy: 98 ± 1 kJ/mol

reactant: CC#CCCC=O
product: CC#CC/C=C\O
reaction energy: 30 ± 1 kJ/mol

reactant: CC#CCCC=O
product: CC1=C=CCC1O
reaction energy: 179 ± 8 kJ/mol

reactant: CC#CCCC=O
product: CC1=CCC=CO1
reaction energy: -85 ± 1 kJ/mol

* * *

reactant: CC/C(Br)=N/N1CO1
product: C=O.CCC(Br)=[N+]=[N-]
reaction energy: -56 ± 2 kJ/mol